Computed reactions, easiest found (gas phase, electronic energies; products apart; closed-shell steps only; machine-learned potential)

Start: C[C@@]1(S)C[C@]1(O)Cl
- C=C(O)C(C)=S.Cl: Ea = 34.7 ± 0.5 kcal/mol, reaction energy -5.4 ± 0.5 kcal/mol
- CC1(S)CC1=O.Cl: Ea = 42.3 ± 0.5 kcal/mol, reaction energy 18.7 ± 0.5 kcal/mol
- CC(=S)CC(O)Cl: Ea = 56.9 ± 0.5 kcal/mol, reaction energy -16.6 ± 0.5 kcal/mol
- CC(=S)C(C)(O)Cl: Ea = 60.9 ± 0.5 kcal/mol, reaction energy -19.7 ± 0.5 kcal/mol
- CC(C)(S)C(=O)Cl: Ea = 69.5 ± 0.5 kcal/mol, reaction energy -29.3 ± 0.5 kcal/mol
- CC(S)CC(=O)Cl: Ea = 70.3 ± 0.5 kcal/mol, reaction energy -28.5 ± 0.5 kcal/mol

* * *

Start: COC(Cl)(N=O)N1CN1
- C1N=N1.CO/C(Cl)=N\O: Ea = 22.8 ± 0.6 kcal/mol, reaction energy -1.8 ± 0.6 kcal/mol
- C1=NN1.CO/C(Cl)=N\O: Ea = 52.1 ± 2.1 kcal/mol, reaction energy 18.7 ± 0.6 kcal/mol
- CCl.O=NC(=O)N1CN1: Ea = 76.7 ± 0.6 kcal/mol, reaction energy 1.0 ± 2.1 kcal/mol

* * *

Start: C=C(F)/C(BC)=N\[SiH2]Cl
- CBC(/N=[SiH]\Cl)=C(/C)F: Ea = 35.5 ± 0.7 kcal/mol, reaction energy 8.4 ± 0.6 kcal/mol
- C=C(C#[N+][SiH2]Cl)[BH-](C)F: Ea = 40.1 ± 0.6 kcal/mol, reaction energy -17.9 ± 0.6 kcal/mol
- CBC(/N=[SiH]\Cl)=C(\C)F: Ea = 56.9 ± 0.6 kcal/mol, reaction energy 6.7 ± 0.6 kcal/mol
- C=C/C(BC)=N\[SiH](F)Cl: Ea = 64.9 ± 0.6 kcal/mol, reaction energy -55.5 ± 0.6 kcal/mol
- CBC1=N[Si@@H](Cl)C[C@H]1F: Ea = 71.4 ± 0.8 kcal/mol, reaction energy -24.1 ± 0.6 kcal/mol

* * *

Start: C=C(N=C=C=O)C(OC)[SiH2]C
- C=C1N=C(C=O)[Si@@H](C)[C@H]1OC: Ea = 21.9 ± 0.8 kcal/mol, reaction energy -50.4 ± 0.8 kcal/mol
- C#CC(OC)[SiH2]C.N#CC=O: Ea = 37.7 ± 0.8 kcal/mol, reaction energy 1.4 ± 0.8 kcal/mol

* * *

Start: C=N[C@@]12NC[C@@H]([C@@H]1Cl)N2F
- C=N/C(=C\Cl)NC/C=N/F: Ea = 40.0 ± 0.7 kcal/mol, reaction energy -3.0 ± 0.7 kcal/mol
- C=NC1=NCN=CC1Cl.F: Ea = 64.2 ± 2.1 kcal/mol, reaction energy -53.4 ± 0.7 kcal/mol
- C=NC12C(Cl)[C-]3C[NH+]1N32.F: Ea = 67.6 ± 0.7 kcal/mol, reaction energy 69.7 ± 0.8 kcal/mol

* * *

Start: C=C(C)O[BH2-][O+](C)C(C)(C)N
- C.C=C(C)OBOC(C)(C)N: Ea = 59.7 ± 0.8 kcal/mol, reaction energy -43.9 ± 0.8 kcal/mol